Calculated relative energies of isomers, eV (electronic energies, gas phase; best shapes found; ±0.014 eV)

| isomer | energy |
|---|---|
| C/C=C(/C)CC(C)=O | 0.00 |
| C=C(C)C(C)C(C)=O | 0.01 |
| CC1=C[C@H](C)O[C@@H]1C | 0.09 |
| CC1=C[C@H](C)O[C@H]1C | 0.10 |
| C=C1C[C@H](C)O[C@@H]1C | 0.20 |
| C=C(O)C/C(C)=C\C | 0.52 |

| isomer | energy |
|---|---|
| C/C=C(/C)C(O)=S | 0.00 |
| C=C/C(C)=C(/O)S | 0.55 |
| C=C/C(C)=C(\O)S | 0.57 |
| CC1=CCC1(O)S | 0.95 |